Lowest calculated barriers found (electronic energies, gas phase; relative to separate molecules; machine-learned potential, ±3 kJ/mol)

{
  "reactant": "CC/C(Br)=N\\O.FC([SiH3])S",
  "reactions_kj_mol": [
    {
      "product": "CC[C@@](Br)(NO)S[C@H](F)[SiH3]",
      "barrier": 171,
      "reaction_energy": -45,
      "type": "addition"
    }
  ]
}